Easiest reactions found, calculated (gas phase, no zero-point energy; products apart; ±2 kJ/mol)

# CNC(C=N)OC

| product | barrier (kJ/mol) | reaction energy (kJ/mol) |
|---|---|---|
| CO[C@H]1[C@@H](N)N1C | 226 | 49 |
| C/N=C\C=N.CO | 231 | 67 |
| CN/C(=C\N)OC | 298 | -6 |